Computed reactions, easiest found (gas phase, no zero-point energy; products apart; machine-learned potential)

**CC[C@](F)(Br)SC1=C[C@@H]1C**
  C/C=C\[C]SC(F)(Br)CC   activation energy 26.1 ± 0.7 kcal/mol, ΔE = 9.1 ± 0.7 kcal/mol
  Br.C/C=C(\F)SC1=CC1C   activation energy 43.2 ± 0.7 kcal/mol, ΔE = 19.2 ± 0.7 kcal/mol
  C/C=C(/F)Br.CC1CC1=S   activation energy 52.9 ± 2.1 kcal/mol, ΔE = 10.2 ± 0.7 kcal/mol
  C/C=C(/Br)SC1=CC1C.F   activation energy 66.9 ± 0.7 kcal/mol, ΔE = 12.7 ± 0.7 kcal/mol


**C=C=C1[C@H](S)C(Cl)=C=C[C@H]1S**
  CC#CC(S)C(Cl)=C=CC=S   activation energy 42.3 ± 0.8 kcal/mol, ΔE = -11.5 ± 0.8 kcal/mol
  C=C=CC(S)C=C=C(Cl)C=S   activation energy 72.1 ± 0.9 kcal/mol, ΔE = -8.9 ± 0.8 kcal/mol
  C=C=CC(S)C(Cl)=C=CC=S   activation energy 73.7 ± 0.8 kcal/mol, ΔE = -9.3 ± 0.8 kcal/mol
  S[C@@H]1C=C=C(Cl)[C@H]2SCC=C21   activation energy 84.5 ± 0.8 kcal/mol, ΔE = -29.9 ± 0.8 kcal/mol